Computed reactions and their energies (gas phase, no zero-point energy; reactants and products apart; ±0.8 kcal/mol)

# COC(C)(C)C(C)=C=C(N)O

| product | reaction energy (kcal/mol) |
|---|---|
| COC(C)(C)C(C)=C=C=O.N | 10 |
| COC(C)(C)C(C)=C=C=N.O | 18 |

# C=NC1=C2CC(CCO2)C1

| product | reaction energy (kcal/mol) |
|---|---|
| C1C[C@@H]2CC3=NC[C@]3(C2)O1 | -21 |
| C=N[C@@]12CC[C@@H](CC1=O)C2 | -53 |
| C/N=C1/C[C@@H]2C[C@H]3O[C@]13C2 | 5 |

# C=C=CCSC.CCOC1CS1

| product | reaction energy (kcal/mol) |
|---|---|
| C=C1[C@@H](OCC)CS[C@@H]1CSC | -48 |

# O=C1C=C=C(F)CN1

| product | reaction energy (kcal/mol) |
|---|---|
| OC1=NCC(F)=C=C1 | 7 |
| C#CC(=C)F.N=C=O | -1 |
| OC1=C=C=C(F)CN1 | 43 |
| C#CC(F)CN=C=O | -16 |

# CC1BOCC(=C=C=CN)C1

| product | reaction energy (kcal/mol) |
|---|---|
| CC1BOCC(=C=CC=N)C1 | -11 |
| C=CBOCC(=C)C=C=CN | 11 |
| CC1BOCC(C#CCN)=C1 | -6 |

# FC1CNCN1.N#CN1NC(=O)S1

| product | reaction energy (kcal/mol) |
|---|---|
| N=C(N1CNC(F)C1)N1NC(=O)S1 | -31 |
| N=C(N1NC(=O)S1)N1CNCC1F | -27 |